Calculated reaction energies (gas phase, electronic energies; reactants and products apart; ±0.6 kcal/mol)

**CCO.NCCN=C=O**
* CCOC(=O)NCCN, reaction energy -26.5 kcal/mol
* CCO/C(O)=N/CCN, reaction energy -9.6 kcal/mol
* CCN(CCN)C(=O)O, reaction energy -29.6 kcal/mol

---

**F.O=C=NCF**
* O=C(F)NCF, reaction energy -19.1 kcal/mol
* O/C(F)=N/CF, reaction energy 2.6 kcal/mol
* FCF.N=C=O, reaction energy 0.5 kcal/mol

---

**B/C=C(/O)OCC#C**
* OC1=[O+]C=C=C[BH2-]C1, reaction energy 4.6 kcal/mol

---

**O=C=NCc1ccco1**
* C=C1OC=CC1OC#N, reaction energy 40.4 kcal/mol
* O=C1[C@H]2C=C[C@]3(CN13)O2, reaction energy 65.0 kcal/mol
* O=C1N=C[C@H]2OC=C[C@@H]12, reaction energy 11.1 kcal/mol
* C=C=CC(=O)CN=C=O, reaction energy 24.1 kcal/mol
* O=C=NCC=C=CC=O, reaction energy 30.8 kcal/mol
* O=C1NC=C2OC=CC12, reaction energy 18.6 kcal/mol

---

**C#N.O=C=NCCCl**
* N=CC(=O)/N=C\CCl, reaction energy 7.9 kcal/mol
* N=CC(=O)/N=C/CCl, reaction energy 6.5 kcal/mol
* C=NC(=O)/N=C/CCl, reaction energy 7.7 kcal/mol
* N#CC(=O)NCCCl, reaction energy -15.9 kcal/mol
* N#C/C(O)=N\CCCl, reaction energy -3.2 kcal/mol

---

**C=CO.O=C=NCCCl**
* O=CC/C(O)=N\CCCl, reaction energy -12.5 kcal/mol
* C=COC(=O)NCCCl, reaction energy -19.2 kcal/mol
* CC(O)C(=O)/N=C\CCl, reaction energy -10.7 kcal/mol
* O=C(CCO)/N=C/CCl, reaction energy -10.8 kcal/mol
* O=C(CCO)/N=C\CCl, reaction energy -9.3 kcal/mol
* C[C@H](O)[C@H](CCl)N=C=O, reaction energy -25.4 kcal/mol
* O=C=NC(CCl)CCO, reaction energy -21.5 kcal/mol
* O=C1C[C@H](O)[C@H](Cl)CN1, reaction energy -37.7 kcal/mol

---

**C=CC=C.N#CCCN=C=O**
* N#CCC/N=C1\CC=CCO1, reaction energy -8.1 kcal/mol
* N#CCCN1CC=CCC1=O, reaction energy -34.0 kcal/mol
* C=C=CC/C(O)=N\CCC#N, reaction energy 5.6 kcal/mol

---

**CC(=O)O.COC(=O)CN=C=O**
* COC(O)(CN=C=O)OC(C)=O, reaction energy 4.3 kcal/mol
* COC(=O)C/N=C(\O)OC(C)=O, reaction energy 4.3 kcal/mol
* COC(=O)C/N=C(/O)OC(C)=O, reaction energy 6.2 kcal/mol
* COC(=O)/C=N\C(=O)C(C)(O)O, reaction energy 16.2 kcal/mol